Calculated reactions, lowest barriers found (gas phase, electronic energies; products apart; from a machine-learned potential, ±3 kJ/mol)

# C[BH-](C)/[NH+]=C(/C)B(O)O

| product | reaction energy (kJ/mol) | barrier (kJ/mol) |
|---|---|---|
| CBNC(C)(C)B(O)O | -76 | 211 |
| C.CBN=C(C)B(O)O | -1 | 234 |
| C.C[BH-](C)C#[NH+].O=BO | 244 | 428 |